Hydrogen shift: 10 computed examples (gas phase, electronic energies; closed-shell steps only; from a machine-learned potential)

(barrier, reaction energy; kcal/mol)
N#C[C@@]1(F)OC[C@@H](N)C1=O | N#CC1(F)[OH+]CC(N)=C1[O-] | 73.8 ± 0.7 | 67.8 ± 0.7
C1=COPO1 | C1=[O+][P-]OC1 | 47.9 ± 0.3 | 30.9 ± 2.0
CC1COC(O)=NN1 | CC1[CH-]OC(O)=N[NH2+]1 | 72.1 ± 0.6 | 62.4 ± 0.6
Nc1ccc(CS(N)(=O)=O)cc1 | N=C1C=CC(CS(N)(=O)=O)=CC1 | 82.1 ± 0.8 | 28.4 ± 0.8
CO[C@@H]1BNC[C@H]1C | CO[C@@H]1[BH2-][NH+]=C[C@H]1C | 64.4 ± 0.6 | 25.0 ± 0.6
CC1([SiH3])OCCC1=S | C[C@@]1([SiH3])[O+]=CC[C@H]1[S-] | 66.6 ± 0.6 | 48.2 ± 2.1
CC1=C(N)CC(C)C(=N)S1 | CC1=[S+]C([NH-])=C(C)CC1N | 74.3 ± 0.7 | 56.3 ± 2.1
CC1([SiH3])OCCC1=S | CC1([SiH3])[OH+]CC=C1[S-] | 65.2 ± 0.6 | 50.5 ± 0.6
O=NC1CNC=C(CF)C1=O | O=NC1=C([O-])C(CF)C=[NH+]C1 | 68.8 ± 0.8 | 23.7 ± 0.8
O=C1CC2NP12 | [O-]C1=CC2[NH2+]P12 | 54.8 ± 0.5 | 33.2 ± 0.5